Calculated relative energies of isomers, kcal/mol (gas phase, electronic energies; best shapes found; ±0.6 kcal/mol)

C=C(CO)C(C)(C)C  0.0
CO/C=C/C(C)(C)C  7.4
CC(C)(C)C1COC1  9.4

---

CCC(=O)CC(C)CCl  0.0
CC[C@]1(Cl)C[C@H](C)CO1  0.3
CC[C@H](Cl)C[C@H](C)C=O  4.1
CC[C@@H]1OC[C@@H](C)[C@@H]1Cl  7.3

---

C=C(C)C1(N=C=O)CC1  0.0
CC1=C(OC#N)CCC1  1.0
C=C1CC(=N)OC12CC2  6.7
CC(CN=C=O)=C1CC1  9.9
C=C(C)C1(OC#N)CC1  25.1
C=C(C)[C@]12C[C@H]1C(=N)O2  26.4

---

CC1(C)CNCC1(C)O  0.0
CNCC(C)(C)C(C)=O  3.7
C=C(O)C(C)(C)CNC  16.9